Isomers, calculated energies in kJ/mol (gas phase, no zero-point energy; best shapes found; machine-learned potential)

isomer,energy
COS/N=C(/C)CN=O,0
CON1CC(C)=NSO1,26 ± 3
COC1(C)C[N-]O[S+]=N1,59 ± 9
C=C1CN(OC)OSN1,70 ± 3

---

isomer,energy
CCC(O)PC(C)(C)C(=N)N,0
CC1(C)PC(O)CCC1(N)N,2 ± 3
CC(C)PC(O)CCC(=N)N,17 ± 3
CC(C)(P)C(N)(N)CCC=O,47 ± 3
CCC(N)(N)C(C)(C)PC=O,53 ± 3

---

isomer,energy
CN[Si](=O)CCN,0
NCC[Si]1(O)CN1,50 ± 2
N=C[SiH](O)CCN,58 ± 2
CN[Si@]1(O)C[C@@H]1N,76 ± 2
NC/C=[Si](\O)CN,154 ± 2

---

isomer,energy
N#CC1=C(F)SPS1,0
N#CC1(C(F)=S)PS1,70 ± 2
N#CC(=[PH]=S)C(F)=S,78 ± 2

---

isomer,energy
CCCC(=N)C(=O)Cl,0
CCC/C(Cl)=N/C=O,14 ± 2
CC/C=C(/Cl)C(=N)O,26 ± 2
CCCC1(Cl)NC1=O,115 ± 2
CCCC1(Cl)N=C1O,136 ± 2

---

isomer,energy
C=C(CS)OB(C)SC,0
CSB(C)C(C=O)CS,84 ± 3
CSB(C)/C(=C/S)CO,110 ± 3
CSB(C)C1(CS)CO1,164 ± 3
C=[O+]/C(CS)=[B-](/C)SC,298 ± 3